Computed reactions, easiest found (electronic energies, gas phase; reactants and products apart; closed-shell steps only; machine-learned potential)

{
  "reactant": "C[C@H](CF)[C@@H](C)ON",
  "reactions_kcal_mol": [
    {
      "product": "C/C=C(/C)CF.NO",
      "barrier": 66.5,
      "reaction_energy": 17.6,
      "error": 0.6
    }
  ]
}


{
  "reactant": "C[Si@@H]1P[C@@H]2CC[C@@H](O)[C@@H]21",
  "reactions_kcal_mol": [
    {
      "product": "C[SiH]=P.OC1C=CCC1",
      "barrier": 50.9,
      "reaction_energy": 36.4,
      "error": 0.7,
      "type": "retro-[2+2] cycloaddition"
    },
    {
      "product": "C[Si@@H]1P[C@@H]2CCC=C21.O",
      "barrier": 66.6,
      "reaction_energy": 14.1,
      "error": 0.6,
      "type": "loss of water"
    },
    {
      "product": "C[Si@@H]1P[C@@H]2CC=C[C@@H]21.O",
      "barrier": 70.6,
      "reaction_energy": 10.5,
      "error": 0.6,
      "type": "loss of water"
    },
    {
      "product": "C[Si@H]1C[C@@H](CCC=O)P1",
      "barrier": 82.0,
      "reaction_energy": 6.2,
      "error": 0.6
    },
    {
      "product": "CC[C@H]1P[Si@@H](C)[C@H]1C=O",
      "barrier": 86.3,
      "reaction_energy": 3.6,
      "error": 0.6
    }
  ]
}


{
  "reactant": "C=CCC/[O+]=C/CC(C)=O",
  "reactions_kcal_mol": [
    {
      "product": "C=C1CCOC1CC(C)=[OH+]",
      "barrier": 16.0,
      "reaction_energy": -22.5,
      "error": 0.4
    },
    {
      "product": "C=CCCO/C=[O+]/C(=C)C",
      "barrier": 32.9,
      "reaction_energy": 2.6,
      "error": 0.4,
      "type": "[1,3] shift of a group"
    },
    {
      "product": "C=CC/C=[O+]\\CCC(C)=O",
      "barrier": 40.1,
      "reaction_energy": -3.8,
      "error": 0.4,
      "type": "[1,3] hydrogen shift"
    }
  ]
}


{
  "reactant": "CNC(=S)/C=C\\CO",
  "reactions_kcal_mol": [
    {
      "product": "C/N=C(S)\\C=C/CO",
      "barrier": 40.7,
      "reaction_energy": 16.1,
      "error": 0.6,
      "type": "[1,3] hydrogen shift"
    },
    {
      "product": "CN/C(S)=C/C1CO1",
      "barrier": 42.7,
      "reaction_energy": 28.9,
      "error": 0.6
    },
    {
      "product": "CNC1=CCC(O)S1",
      "barrier": 59.2,
      "reaction_energy": -3.5,
      "error": 0.6
    },
    {
      "product": "C/N=C1\\SC1CCO",
      "barrier": 67.0,
      "reaction_energy": 14.4,
      "error": 0.6
    },
    {
      "product": "C=C/C=C(/NC)SO",
      "barrier": 73.9,
      "reaction_energy": 23.5,
      "error": 0.6,
      "type": "[1,5] shift of a group"
    }
  ]
}


{
  "reactant": "C#CC(C=S)N(C)CC",
  "reactions_kcal_mol": [
    {
      "product": "CCN(C)c1ccsc1",
      "barrier": 34.2,
      "reaction_energy": -57.6,
      "error": 0.7
    },
    {
      "product": "CCN(C)C1=C=CSC1",
      "barrier": 38.7,
      "reaction_energy": -6.8,
      "error": 0.6
    },
    {
      "product": "C#C/C=C/S.C=NCC",
      "barrier": 43.4,
      "reaction_energy": 9.8,
      "error": 0.7
    }
  ]
}


{
  "reactant": "CC(=O)OCNC(N)(Cl)CN",
  "reactions_kcal_mol": [
    {
      "product": "C=NC(N)(Cl)CN.CC(=O)O",
      "barrier": 28.7,
      "reaction_energy": 18.5,
      "error": 0.8,
      "type": "loss of acetic acid"
    },
    {
      "product": "CC(=O)OC/N=C(/N)CN.Cl",
      "barrier": 51.8,
      "reaction_energy": 11.3,
      "error": 0.8,
      "type": "loss of hydrogen chloride"
    },
    {
      "product": "CC(=O)OCN/C(N)=C/N.Cl",
      "barrier": 75.7,
      "reaction_energy": 21.4,
      "error": 0.8,
      "type": "loss of hydrogen chloride"
    }
  ]
}


{
  "reactant": "COC(C)(N)CSP",
  "reactions_kcal_mol": [
    {
      "product": "CC(=N)CSP.CO",
      "barrier": 53.5,
      "reaction_energy": 15.5,
      "error": 0.6,
      "type": "loss of methanol"
    },
    {
      "product": "C=C(N)CSP.CO",
      "barrier": 57.9,
      "reaction_energy": 18.0,
      "error": 0.6,
      "type": "loss of methanol"
    },
    {
      "product": "CO/C(C)=C/SP.N",
      "barrier": 70.1,
      "reaction_energy": 18.1,
      "error": 0.6,
      "type": "loss of ammonia"
    },
    {
      "product": "COC(C)=N.CSP",
      "barrier": 76.6,
      "reaction_energy": 9.1,
      "error": 0.6
    },
    {
      "product": "C.COC(=N)CSP",
      "barrier": 90.3,
      "reaction_energy": 7.1,
      "error": 0.6,
      "type": "loss of methane"
    },
    {
      "product": "CO[C@@H](C)[C@H](N)SP",
      "barrier": 119.1,
      "reaction_energy": 5.0,
      "error": 0.6
    }
  ]
}


{
  "reactant": "CN=C=C[C@@](C)(N)[C@H](N)[SiH2]C",
  "reactions_kcal_mol": [
    {
      "product": "C/N=C\\[C@H]1[Si@@H](C)[C@@H](N)[C@]1(C)N",
      "barrier": 46.2,
      "reaction_energy": -12.0,
      "error": 0.8
    },
    {
      "product": "C/N=C1/C[C@](C)([C@H](N)[SiH2]C)N1",
      "barrier": 72.1,
      "reaction_energy": -12.4,
      "error": 0.8
    },
    {
      "product": "CN=C=C[C@@](C)(N)C[Si@@H](C)N",
      "barrier": 75.2,
      "reaction_energy": -32.0,
      "error": 0.8
    },
    {
      "product": "CN=C=CC(C)N.C[SiH2]C=N",
      "barrier": 99.8,
      "reaction_energy": 23.6,
      "error": 0.8
    }
  ]
}


{
  "reactant": "CC(O)(C=N)/N=C/F",
  "reactions_kcal_mol": [
    {
      "product": "C#N.C/C(O)=N\\CF",
      "barrier": 50.9,
      "reaction_energy": 6.9,
      "error": 0.6,
      "type": "loss of hydrogen cyanide"
    },
    {
      "product": "C#N.C/C(O)=N/CF",
      "barrier": 54.4,
      "reaction_energy": 5.4,
      "error": 0.6,
      "type": "loss of hydrogen cyanide"
    },
    {
      "product": "C[C@@]1(O)C=N[C@@H](F)N1",
      "barrier": 73.2,
      "reaction_energy": -10.2,
      "error": 0.6
    },
    {
      "product": "CC1=N[C@@H](F)N[C@H]1O",
      "barrier": 74.3,
      "reaction_energy": -12.5,
      "error": 0.6
    },
    {
      "product": "C=C(C=N)/N=C/F.O",
      "barrier": 78.0,
      "reaction_energy": 18.4,
      "error": 0.6,
      "type": "loss of water"
    },
    {
      "product": "C[C@@]1(O)C=N[C@H](F)N1",
      "barrier": 87.4,
      "reaction_energy": -10.1,
      "error": 0.6
    }
  ]
}


{
  "reactant": "C=CON(C)/C(C)=C/N",
  "reactions_kcal_mol": [
    {
      "product": "C/N=C(/C)C(N)CC=O",
      "barrier": 13.7,
      "reaction_energy": -48.2,
      "error": 0.6,
      "type": "[3,3] sigmatropic shift"
    },
    {
      "product": "C/C(=C\\N)N(C)CC=O",
      "barrier": 18.9,
      "reaction_energy": -37.6,
      "error": 2.1,
      "type": "[1,3] shift of a group"
    }
  ]
}


{
  "reactant": "C#CCC(F)(Br)SC",
  "reactions_kcal_mol": [
    {
      "product": "Br.C#C/C=C(\\F)SC",
      "barrier": 39.1,
      "reaction_energy": 17.8,
      "error": 0.6,
      "type": "loss of hydrogen bromide"
    },
    {
      "product": "C#CC[C-](F)[S+](C)Br",
      "barrier": 41.9,
      "reaction_energy": 27.2,
      "error": 0.6,
      "type": "[1,2] shift of a group"
    },
    {
      "product": "C#C/C=C(/Br)SC.F",
      "barrier": 56.3,
      "reaction_energy": 9.9,
      "error": 0.6,
      "type": "loss of hydrogen fluoride"
    },
    {
      "product": "C#CCC(C)(F)SBr",
      "barrier": 62.3,
      "reaction_energy": -6.6,
      "error": 0.6
    },
    {
      "product": "C#CC(F)(CBr)SC",
      "barrier": 75.4,
      "reaction_energy": 2.8,
      "error": 0.7
    },
    {
      "product": "C#C/C=C(\\F)Br.CS",
      "barrier": 76.3,
      "reaction_energy": 24.6,
      "error": 0.6,
      "type": "loss of methanethiol"
    }
  ]
}


{
  "reactant": "FC1=CPC1.O=C[S+]1[BH2-]C1",
  "reactions_kcal_mol": [
    {
      "product": "FC1(OC[S+]2[BH2-]C2)C=PC1",
      "barrier": 28.3,
      "reaction_energy": -8.3,
      "error": 0.7,
      "type": "addition"
    }
  ]
}